Isomers by computed energy, kJ/mol (gas phase, electronic energies; best shapes found; ±2 kJ/mol)

isomer,energy
N=C/C(CF)=P\O,0
NC/C(=C\F)P=O,7
N=C/C(=C\F)PO,31
N/C=C1\C(F)P1O,52
NC1/C(=C\F)P1O,60

---

isomer,energy
N#Cc1ccc(CC=C=N)cc1,0
N#Cc1ccc(CC#CN)cc1,48
N#CC1=CCC2(C=C1)CC2=C=N,199